Calculated reaction energies (gas phase, electronic energies; reactants and products apart; closed-shell steps only; from a machine-learned potential)

reactant: B/C=C/C(C)S.S=C1CCCP1
product: [BH2-]=C[C@H](/[S+]=C1/CCCP1)[C@H](C)S
reaction energy: 15.4 ± 0.9 kcal/mol

reactant: B/C=C/C(C)S.S=C1CCCP1
product: B[C@H](/C=C(\C)S)[C@@]1(S)CCCP1
reaction energy: -15.3 ± 0.8 kcal/mol

reactant: B/C=C/C(C)S.S=C1CCCP1
product: B/C=C/C(C)SC(=S)PCCC
reaction energy: -8.9 ± 0.8 kcal/mol


reactant: CC1=C2CO[C@H]2[C@@H]1C
product: C/C=C(\C)C1=COC1
reaction energy: -31.8 ± 0.3 kcal/mol

reactant: CC1=C2CO[C@H]2[C@@H]1C
product: C=C=C(C)C(C)C=O
reaction energy: -44.0 ± 0.3 kcal/mol

reactant: CC1=C2CO[C@H]2[C@@H]1C
product: C[C@H]1[C@H]2[C@]1(C)[C@]21CO1
reaction energy: -5.2 ± 0.3 kcal/mol

reactant: CC1=C2CO[C@H]2[C@@H]1C
product: CC1=CC(CO)=C1C
reaction energy: -8.0 ± 0.3 kcal/mol


reactant: CCN(N)C1=NC1(C)/C=N/C
product: C/C=N\C1=NC1(C)/C=N/C.N
reaction energy: -4.1 ± 0.8 kcal/mol


reactant: CC(=O)N(C)C#CC#N
product: C=C=O.CN=C=CC#N
reaction energy: 33.3 ± 0.6 kcal/mol

reactant: CC(=O)N(C)C#CC#N
product: CN=C=C=C=NC(C)=O
reaction energy: 20.2 ± 0.6 kcal/mol


reactant: CC(=N)O[C@](C)(O)[C@](C)(N)O
product: CC(=N)OC(C)(O)C(C)=O.N
reaction energy: 8.1 ± 0.8 kcal/mol

reactant: CC(=N)O[C@](C)(O)[C@](C)(N)O
product: CC(=N)OC(C)(O)C(C)=N.O
reaction energy: 12.2 ± 0.8 kcal/mol

reactant: CC(=N)O[C@](C)(O)[C@](C)(N)O
product: C=C(OC(C)=N)C(C)(N)O.O
reaction energy: 25.5 ± 0.8 kcal/mol

reactant: CC(=N)O[C@](C)(O)[C@](C)(N)O
product: C.CC(=N)OC(C)(O)C(N)=O
reaction energy: -4.7 ± 0.8 kcal/mol


reactant: N=C1CCNC1=S
product: N=C1CCN=C1S
reaction energy: 9.2 ± 0.5 kcal/mol

reactant: N=C1CCNC1=S
product: [NH-]C1=CC[NH2+]C1=S
reaction energy: 64.6 ± 2.1 kcal/mol

reactant: N=C1CCNC1=S
product: C=NC(=S)C(=C)N
reaction energy: 27.9 ± 0.5 kcal/mol

reactant: N=C1CCNC1=S
product: N=CCC(=N)C=S
reaction energy: 29.6 ± 0.5 kcal/mol

reactant: N=C1CCNC1=S
product: NC1=CCNC1=S
reaction energy: -4.0 ± 0.5 kcal/mol

reactant: N=C1CCNC1=S
product: CCNC(=S)C#N
reaction energy: 7.5 ± 0.5 kcal/mol


reactant: O=C=C(CO)CCO
product: OCC1=C(O)OCC1
reaction energy: -7.7 ± 0.3 kcal/mol

reactant: O=C=C(CO)CCO
product: O=C1OCCC1CO
reaction energy: -33.3 ± 0.3 kcal/mol

reactant: O=C=C(CO)CCO
product: O=C[C@]1(CO)C[C@@H]1O
reaction energy: 3.8 ± 0.3 kcal/mol

reactant: O=C=C(CO)CCO
product: C=O.OC#CCCO
reaction energy: 50.1 ± 0.3 kcal/mol

reactant: O=C=C(CO)CCO
product: C=O.O=C=CCCO
reaction energy: 20.7 ± 0.3 kcal/mol

reactant: O=C=C(CO)CCO
product: O=C1OCC1CCO
reaction energy: -16.1 ± 0.3 kcal/mol

reactant: O=C=C(CO)CCO
product: C=O.CC(=C=O)CO
reaction energy: 20.5 ± 0.3 kcal/mol


reactant: C=CS/C=C(C)\C(C)=C/C
product: C#C.C/C=C(/C)C(C)C=S
reaction energy: 41.9 ± 0.7 kcal/mol

reactant: C=CS/C=C(C)\C(C)=C/C
product: C.C=CSC=C=C(C)C=C
reaction energy: 34.6 ± 0.7 kcal/mol


reactant: C=C=C(S)C=C.CC1(C)C=C1Br
product: C=C1C(S)=CC[C@H]2C(C)(C)[C@@]12Br
reaction energy: -86.3 ± 0.8 kcal/mol

reactant: C=C=C(S)C=C.CC1(C)C=C1Br
product: C=C1C(S)=CC[C@]2(Br)[C@H]1C2(C)C
reaction energy: -87.8 ± 0.8 kcal/mol

reactant: C=C=C(S)C=C.CC1(C)C=C1Br
product: C=C/C(S)=C\CCC1(C)C=C1Br
reaction energy: -36.0 ± 0.8 kcal/mol


reactant: C=C1CP1C(F)=C=C=S
product: C=C1CC(=C=S)C(F)=P1
reaction energy: -39.5 ± 0.6 kcal/mol

reactant: C=C1CP1C(F)=C=C=S
product: C=C=C/P=C(/F)C=C=S
reaction energy: -6.1 ± 0.6 kcal/mol

reactant: C=C1CP1C(F)=C=C=S
product: C=C1CP=C(F)C#CS1
reaction energy: -3.9 ± 0.6 kcal/mol

reactant: C=C1CP1C(F)=C=C=S
product: C#CC/P=C(/F)C=C=S
reaction energy: -2.4 ± 0.6 kcal/mol

reactant: C=C1CP1C(F)=C=C=S
product: C#CC/P=C(\F)C=C=S
reaction energy: -2.6 ± 0.6 kcal/mol


reactant: C=C(F)CC(=C)C(C)S
product: C=C1C[C@](C)(F)S[C@H]1C
reaction energy: -20.9 ± 0.6 kcal/mol

reactant: C=C(F)CC(=C)C(C)S
product: C#CC(C)S.C=C(C)F
reaction energy: 37.8 ± 0.6 kcal/mol

reactant: C=C(F)CC(=C)C(C)S
product: C#CCC(=C)C(C)S.F
reaction energy: 28.8 ± 0.6 kcal/mol

reactant: C=C(F)CC(=C)C(C)S
product: C=C1C[C@](C)(F)C[C@H]1S
reaction energy: -19.4 ± 0.6 kcal/mol


reactant: C=C1BNC=C1C1=NC1
product: C=C1[N-]CC2=C1C=[NH+]B2
reaction energy: 8.4 ± 2.1 kcal/mol

reactant: C=C1BNC=C1C1=NC1
product: C=C1BNC/C1=C1C=N\1
reaction energy: 20.5 ± 0.6 kcal/mol

reactant: C=C1BNC=C1C1=NC1
product: C=C1BN=C/C1=C1/CN1
reaction energy: 27.1 ± 0.6 kcal/mol